Computed barriers and reaction energies (electronic energies, gas phase; relative to separate molecules; machine-learned potential)

reactant: C1SC(=[O:2])C1=[S:3].COC(ON)=[CH2:1]
product: CO/C(ON)=[CH:1]/[S:3]C1=C([OH:2])SC1
bonds: broken C1–H4; formed C1–S3, H4–O2
reaction energy: -31 ± 4 kJ/mol
barrier: 102 ± 4 kJ/mol

reactant: CO[C:2](ON)=[CH2:1].O=C1S[CH2:3]C1=[S:4]
product: CO[CH:2](ON)[CH2:1][S:4]C1=[CH:3]SC1=O
bonds: broken C3–H5; formed C1–S4, C2–H5
reaction energy: -73 ± 4 kJ/mol
barrier: 125 ± 4 kJ/mol

reactant: C1SC(=[O:2])C1=[S:3].C=C(ON)O[CH3:1]
product: C=C(ON)O[CH2:1][S:3]C1=C([OH:2])SC1
bonds: broken C1–H4; formed C1–S3, H4–O2
reaction energy: -15 ± 4 kJ/mol
barrier: 203 ± 9 kJ/mol